Lowest calculated barriers found (gas phase, no zero-point energy; relative to separate molecules; products apart, ions in contact; closed-shell steps only; machine-learned potential)

product, barrier, reaction energy (kJ/mol)

Start: CSC(=O)CC1CC1.O=CO
CSC(O)(CC1CC1)OC=O	138 ± 3	11 ± 3
CSC(=O)C[C@H]1C[C@H]1C=O.O	320 ± 3	21 ± 3
CSC(=O)CC1(C(O)O)CC1	321 ± 3	-26 ± 3

Start: C=CC=C.CSC(=O)CC(C)=O
C=CC(C)OC(=C)CC(=O)SC	170 ± 4	-15 ± 4
C=CC(C)CSC(=O)CC(C)=O	231 ± 9	-90 ± 4
C=C=CCOC(CC(C)=O)SC	262 ± 4	89 ± 4
C=CC(CCC(=O)SC)C(C)=O	295 ± 4	-92 ± 4

Start: C#N.CSC(=O)CCCl
CS/C(=C\CCl)OC=N	180 ± 3	57 ± 3
CSC(O)(C#N)CCCl	219 ± 3	-15 ± 3
OC1(CCCl)N=CCS1	251 ± 3	-44 ± 3
CS/N=C\C(=O)CCCl	277 ± 3	33 ± 3
CSC(=O)C(C=N)CCl	367 ± 3	-32 ± 3

Start: CC(=O)OOCOc1ccccc1
CC(=O)O.O=COc1ccccc1	148 ± 2	-282 ± 2
CC(=O)O[C@]12C=CC=C[C@@H]1OCO2	194 ± 9	-118 ± 2
CC(=O)OC(O)Oc1ccccc1	226 ± 2	-285 ± 2

Start: CSC(=O)CC(F)(F)F.FB(F)F
F.O=C(CC(F)(F)F)SCB(F)F	275 ± 4	157 ± 4

Start: CSC(=O)CP(C)C.O=CO
CSC(O)(CP(C)C)OC=O	80 ± 3	26 ± 3
CP(C)OC=O.CSC(C)=O	288 ± 3	-25 ± 3
CC(=O)CP(C)OC=O.CS	311 ± 3	8 ± 3

Start: C1=CCC=C1.CSC(=O)CC#N
CSC(=O)C=C=NC1C=CCC1	135 ± 4	7 ± 4
CSC(=O)CC(=N)C1C=CC=C1	149 ± 4	-38 ± 4
CSC(O)(CC#N)C1C=CC=C1	150 ± 4	-22 ± 4
N#CCC(=O)SCC1C=CCC1	210 ± 4	-83 ± 4
CS[C@](O)(CC#N)[C@H]1C=C=CC1	402 ± 4	249 ± 9

Start: C=CO.CSC(=O)CCO
CSC(O)(CC=O)CCO	126 ± 3	-48 ± 3
CSC(O)CC(=O)CCO	169 ± 3	-64 ± 3
CS/C(=C/CO)OC(C)O	178 ± 3	-4 ± 3
CSC(CCO)OCC=O	264 ± 3	12 ± 3
CSC(=O)CCOCCO	266 ± 3	-45 ± 3

Start: CSC(=O)CF.N
CS.NC(=O)CF	141 ± 2	-19 ± 2
CSC(N)(O)CF	148 ± 2	-7 ± 2
CSC(=O)CN.F	280 ± 2	-24 ± 2

Start: CCCC(C)(S)CC=O
C=CO.CCCC(C)=S	167 ± 3	109 ± 3
C=C(S)CCC.C=CO	248 ± 3	126 ± 3
CCC/C(C)=C/C=O.S	260 ± 3	65 ± 3
C=C(CC=O)CCC.S	263 ± 3	83 ± 3
CC=O.CCCC(C)=S	328 ± 3	70 ± 3

Start: CCC1=CC([O-])(O)C=CC1=O
CCC1=CC(=O)C(O)C=C1[O-]	58 ± 2	-12 ± 2
CCC1=C([O-])C=CC(=O)C1O	62 ± 2	-2 ± 2
CCC1=CC(=O)C=CC1([O-])O	96 ± 2	-8 ± 2
CCC1=CC([O-])=C=CC1=O.O	118 ± 2	77 ± 2
C=CC(=O)/C(=C\C(=O)[O-])CC	163 ± 2	-43 ± 2

Start: C=[N+]=[N-].CSC(=O)CS(C)(=O)=O
CSC1(CS(C)(=O)=O)CN=NO1	84 ± 4	9 ± 4
C=O.CSC(=O)CS(C)=O.N#N	235 ± 4	-150 ± 4
C=NNCS(=O)(=O)CC(=O)SC	238 ± 4	-51 ± 4
C=[N+]=NCC(=O)SC.CS(=O)[O-]	262 ± 9	172 ± 9
C=[N+]=NC.CSC(=O)CS(=O)[O-]	271 ± 9	198 ± 9
CSC(=O)CS1(C)(=O)CN=NO1	329 ± 4	203 ± 4
C=NN(C)S(=O)(=O)CC(=O)SC	338 ± 9	-45 ± 4